Easiest reactions found, calculated (gas phase, no zero-point energy; products apart; closed-shell steps only; from a machine-learned potential)

reaction, barrier, reaction energy (kJ/mol)
CC(C)(C)/C=C/C[N+](=O)[O-]>>C=CC(ON=O)C(C)(C)C,168 ± 3,9 ± 3
CC(C)(C)/C=C/C[N+](=O)[O-]>>CC(C)(C)/C=C/CON=O,248 ± 3,12 ± 3
CC(C)(C)/C=C/C[N+](=O)[O-]>>C=C=CC(C)(C)C.O=NO,265 ± 3,122 ± 3
CC(C)(C)/C=C/C[N+](=O)[O-]>>CC(C)(C)/C=C/C=[N+](\[O-])O,276 ± 3,29 ± 3
CC(C)(C)/C=C/C[N+](=O)[O-]>>CC(C)(C)/C=C/C=[N+](/[O-])O,279 ± 3,34 ± 3
CC(C)(C)/C=C/C[N+](=O)[O-]>>C#CC(C)(C)C.C=[N+]([O-])O,317 ± 3,213 ± 3
N/C=C/CCc1ccccc1>>[NH3+]/C=[C-]/CCc1ccccc1,305 ± 3,286 ± 3
CC#CC/C=C/C(C)(C)C>>C=C=C1CC1CC(C)(C)C,252 ± 2,74 ± 2
CC#CC/C=C/C(C)(C)C>>CC#CCCC1CC1(C)C,359 ± 9,27 ± 2
COCC/C=C/C1CO1>>COCC/C=C/CC=O,218 ± 9,-88 ± 2
COCC/C=C/C1CO1>>COCCC/C=C\C=O,264 ± 8,-95 ± 2
COCC/C=C/C1CO1>>COCC/C=C/C(C)=O,268 ± 9,-125 ± 2
COCC/C=C/C1CO1>>COCCC=C=CCO,315 ± 2,5 ± 2
O=C(O)CC/C=C/CCO>>C=CCCCC(=O)O.C=O,199 ± 2,89 ± 2
O=C(O)CC/C=C/CCO>>O=C(O)CCCC1CCO1,302 ± 2,38 ± 2
O=C(O)CC/C=C/CCO>>C=C/C=C/CCC(=O)O.O,305 ± 2,36 ± 2
O=C(O)CC/C=C/CCO>>OCCC1C=CCC1(O)O,306 ± 2,34 ± 2
O=C(O)CC/C=C/CCO>>OCCCC1CC=C(O)O1,328 ± 2,74 ± 2
O=C(O)CC/C=C/CCO>>O.O=C=CC/C=C/CCO,334 ± 2,166 ± 2
O=C(O)CC/C=C/CCO>>OCC[C@H]1C=CC[C@H](O)O1,388 ± 2,71 ± 2
C=C(C)/C=C\CCN>>CC1=CCCCNC1,208 ± 2,-39 ± 2
C/C=C\[SiH3]>>CC1C[SiH2]1,282 ± 8,41 ± 1
C/C=C\[SiH3]>>C.C#C[SiH3],464 ± 1,109 ± 1
CSC/C=C/N[N+](=O)[O-]>>CSC/C=C/N=[N+](\[O-])O,152 ± 3,17 ± 3
CSC/C=C/N[N+](=O)[O-]>>CSCC(C=N)ON=O,157 ± 3,-49 ± 3
CSC/C=C/N[N+](=O)[O-]>>CSCC=C=N.O=NO,266 ± 3,29 ± 3
CSC/C=C/N[N+](=O)[O-]>>CSC/C=C/O[N+](=N)[O-],276 ± 3,65 ± 3
CSC/C=C/N[N+](=O)[O-]>>CS/C=C/C=N.O=NO,284 ± 3,-21 ± 3
CSC/C=C/N[N+](=O)[O-]>>CS(=O)C/C=C/NN=O,319 ± 3,-43 ± 3
CCC/C=C/CCl>>C=C/C=C/CC.Cl,235 ± 2,59 ± 2
CCC/C=C/CCl>>C=C.C=CCCCl,257 ± 2,114 ± 2
CCC/C=C/CCl>>C=C=CCCC.Cl,275 ± 9,123 ± 2
CCC/C=C/CCl>>ClCCC1CCC1,414 ± 2,18 ± 2
CCC/C=C/CCl>>ClCC1CCCC1,438 ± 2,-63 ± 2
C=CCNC(C)=O>>C=CC/N=C(\C)O,191 ± 2,54 ± 2
C=CCNC(C)=O>>C/C=C\NC(C)=O,206 ± 2,-21 ± 2
C=CCNC(C)=O>>C=CCOC(C)=N,232 ± 2,67 ± 2
C=CCNC(C)=O>>C=C1NCC(C)O1,264 ± 2,50 ± 2
C=CCNC(C)=O>>C=CCNC(=C)O,279 ± 2,103 ± 2
C=CCNC(C)=O>>CC1=NCC(C)O1,309 ± 2,-13 ± 2
C=CCNC(C)=O>>CC(=O)N1CC1C,309 ± 2,61 ± 2
C=CCNC(C)=O>>C/C=C\N=C(\C)O,314 ± 2,30 ± 2
C=CCNC(C)=O>>CC1=NCCCO1,324 ± 2,6 ± 2
C=CCNC(C)=O>>C=C1NCCCO1,339 ± 2,69 ± 2
C=CCNC(C)=O>>C.C=CCN=C=O,361 ± 2,67 ± 2
CS(=O)C/C=C/CCl>>C=CCCCl.C=S=O,177 ± 2,73 ± 2
CS(=O)C/C=C/CCl>>C[S+](O)[CH-]/C=C/CCl,199 ± 2,95 ± 2
CS(=O)C/C=C/CCl>>[CH2-][S+](O)C/C=C/CCl,211 ± 2,119 ± 2
CS(=O)C/C=C/CCl>>C=C/C=C\S(C)=O.Cl,243 ± 2,75 ± 2
O/C=C\Cc1ccncc1>>O=C[C@H]1C[C@]12C=CN=CC2,190 ± 3,114 ± 3
O/C=C\Cc1ccncc1>>C=CC=O.c1ccncc1,248 ± 3,66 ± 3
O/C=C\Cc1ccncc1>>O/C=C\[C@@H]1[C@H]2C=CN=C[C@H]21,323 ± 9,143 ± 3
O/C=C\Cc1ccncc1>>O[C@H]1[C@H]2CC3=C[C@@H]1N=C[C@H]32,364 ± 3,256 ± 3